Calculated relative energies of isomers, kcal/mol (gas phase, no zero-point energy; best shapes found; ±0.5 kcal/mol)

C[C@H](O)[Si@H](O)C=O  0.0
C[C@@H]1O[C@@H](O)[Si@H]1O  5.2
C[C@H](O)[Si@@H]1O[C@@H]1O  29.4
CC(O)/[Si](O)=C\O  30.4

---

CC(=O)NC(C)O  0.0
CC(=N)OC(C)O  11.7
C=C(O)NC(C)O  26.7